Isomers by computed energy, kcal/mol (electronic energies, gas phase; best shapes found; from a machine-learned potential, ±0.7 kcal/mol)

C=C=C=C(F)C=C=O < C=CC1=C(F)C1=C=O < C=C=C=C(F)C#CO < OC1=C=C(F)C#CC1
0.0, 31.0, 33.3, 55.8

---

CC1(C#N)CCC[SiH2]1 < C=CC[SiH2]C(C)C#N < CC1=C=NCCC[SiH2]1 < C=CC[SiH2]C(C)=C=N < CC12N=C1CCC[SiH2]2 < CC#C/N=C/CC[SiH3]
0.0, 14.0, 31.1, 36.0, 40.5, 58.7

---

[SiH3]C1CC(/N=N/CS)=CCO1 < C=CC(/C=C(\O)[SiH3])=N/NCS < C[C@@H]1O[C@@H]([SiH3])C=C1/N=N/CS < C=C/C(=N/N=C)[C@@H](S)[C@H](O)[SiH3] < O/C=C/C(=C\C[SiH3])/N=N/CS < C=CC(=C\C(O)[SiH3])/N=N/CS < C/C=C(/N=N/CS)[C@@H]1[SiH2][C@H]1O < C=C/C(CC(O)[SiH3])=N/N1CS1 < C=CC(=C\C(O)[SiH3])/N=[NH+]/C[S-]
0.0, 1.2, 4.1, 5.0, 5.2, 15.2, 19.6, 20.9, 36.9

---

NCCC1C(=O)COC1=O < O=C1[NH2+]CC/C1=C(\[O-])CO < NCCC(=C=O)C(=O)CO < NCC/C(C=O)=C(\O)C=O
0.0, 22.0, 22.9, 24.4

---

C=C(C)/C=C/C#CF < C=C(C)/C=C\C#CF < C=C1C[C@@H]2/C(=C\F)[C@H]12 < CC1=CC(C#CF)C1
0.0, 1.9, 2.4, 12.4

---

CC1=C(CCl)OC=C(Cl)C1 < C=C(C)/C(CCl)=C(/Cl)C=O < C=C(C)/C(CCl)=C(\Cl)C=O < C=C(C)C1(CCl)OC=C1Cl < CC1(C)[C@]2(CCl)O[C][C@]12Cl
0.0, 8.3, 10.6, 32.8, 84.8

---

CC(=O)C(C)(C)CCC(=O)F < CC1(C)C[C@@H](C(=O)F)[C@]1(C)O < CC1(C)CC=C(F)OC1(C)O < CC(=O)C(C)(C)C/C=C(\O)F < C=C(O)C(C)(C)C/C=C(\O)F
0.0, 13.7, 15.4, 17.9, 35.0

---

C[C@@H]1SC(=O)[C@@H]1O < CCSC(=O)C=O < CC(S)C(O)=C=O
0.0, 4.3, 24.9

---

C=CC(F)C(N)=O < NC1OCC=C1F < N=COC/C=C/F < N=C/C(F)=C\CO
0.0, 20.4, 25.9, 26.6

---

Brc1ncon1 < O=CN=C=NBr < O=CN1N=C1Br
0.0, 12.3, 43.5